Easiest reactions found, calculated (electronic energies, gas phase; reactants and products apart; closed-shell steps only)

# C=C(C)P(C)Cl.CON(S)PC
- CON(PC)SCC(C)P(C)Cl: Ea = 56.1 ± 2.2 kcal/mol, ΔE = -23.2 ± 0.8 kcal/mol


# C/C=C/[SiH]1CO1
- C/C=C/[SiH2]C=O: Ea = 58.9 ± 0.4 kcal/mol, ΔE = 10.8 ± 0.4 kcal/mol
- C/C=C/[Si](C)=O: Ea = 59.7 ± 2.0 kcal/mol, ΔE = -28.4 ± 0.4 kcal/mol
- CC=C=[SiH]CO: Ea = 70.6 ± 0.4 kcal/mol, ΔE = 44.6 ± 0.4 kcal/mol
- CC/C=[SiH]\C=O: Ea = 74.1 ± 0.5 kcal/mol, ΔE = 30.4 ± 0.4 kcal/mol
- C=C/C=[SiH]\OC: Ea = 78.1 ± 0.4 kcal/mol, ΔE = 8.7 ± 0.4 kcal/mol
- C=C/C=[SiH]/OC: Ea = 79.3 ± 0.4 kcal/mol, ΔE = 8.7 ± 0.4 kcal/mol


# CC[C@]1(Br)CCC[C@H]1C
- Br.CCC1=CCCC1C: Ea = 41.7 ± 0.6 kcal/mol, ΔE = 20.8 ± 0.7 kcal/mol
- Br.C/C=C1/CCCC1C: Ea = 43.8 ± 0.6 kcal/mol, ΔE = 22.9 ± 0.7 kcal/mol
- CC[C@H]1[C@@H](Br)CC[C@H]1C: Ea = 58.2 ± 0.6 kcal/mol, ΔE = 3.9 ± 0.6 kcal/mol


# CON1[C@@H](C)O[C@H]1CO
- CC=O.CO/N=C/CO: Ea = 43.0 ± 0.6 kcal/mol, ΔE = -2.1 ± 0.6 kcal/mol
- C/C=N/OC.O=CCO: Ea = 45.0 ± 0.6 kcal/mol, ΔE = -3.5 ± 0.6 kcal/mol